[R]CC(=O)NCP(C)C: computed barriers against R (gas phase, electronic energies; products apart; closed-shell steps only; lowest routes found; machine-learned potential, ±0.7 kcal/mol)

R = trimethylsilyl: CP(C)CNC(=O)C[Si](C)(C)C → CP(C)CN=C=O.C[Si](C)(C)C

| R | barrier (kcal/mol) | reaction energy (kcal/mol) |
|---|---|---|
| cyano | 82.7 | 17.1 |
| acetyl | 84.3 | 18.9 |
| H | 85.3 | 16.6 |
| trimethylsilyl | 85.8 | 19.9 |
| mercapto | 87.6 | 20.1 |
| tert-butyl | 88.0 | 18.2 |